Isomers, calculated energies in eV (electronic energies, gas phase; best shapes found; ±0.02 eV)

isomer,energy
CNC(N)(S)OC,0.00
C[NH2+]C(N)([S-])OC,0.43
CNC([NH3+])([S-])OC,0.72

isomer,energy
CC#C/C(=C/O)C(F)=S,0.00
CC#C/C(C=O)=C(\F)S,0.28
CC#CC(C=O)C(F)=S,0.44
C=C=C=C(C=O)C(F)S,0.94

isomer,energy
BOCC(O)=C=O,0.00
O=C1BC(O)CO1,0.00
BC1(O)COC1=O,0.54

isomer,energy
C=C(NCCl)C(C)(C)C,0.00
C/N=C(\CCl)C(C)(C)C,0.12
CC(C)(C)/C(=C/Cl)CN,0.14
CC(C)(C)/C(=C\Cl)CN,0.28
CC(C)(C)C1(CCl)CN1,0.56
[CH2-]/[NH+]=C(\CCl)C(C)(C)C,1.32

isomer,energy
CC1=C(F)OC(C)C1,0.00
C=C(C)C(=O)C(C)F,0.01
CC1=C(F)C(C)OC1,0.24
C=CC(O)(F)C(=C)C,0.36
C=C(C)[C@@]1(F)O[C@H]1C,0.76
C=COC(F)=C(C)C,0.81

isomer,energy
C=CCC(N)=O,0.00
NC1C=CCO1,0.78
C=CCOC=N,1.12
N=C/C=C\CO,1.16
C1C[C@@H]2N[C@@H]2O1,1.43